Loss of acetaldehyde, calculated barrier and reaction energy (gas phase, no zero-point energy; products apart; closed-shell steps only; ±3 kJ/mol)

(barrier, reaction energy; kJ/mol)
C=COC(C)(O)C(=C)Cl>>C=C(Cl)C(C)=O.CC=O  131  -7
B[Si@@H](O)C#CC[C@H](C)O>>B[SiH](O)C=C=C.CC=O  206  93
C[C@@H](O)[C@H]1NC[C@@H](S)[C@@]1(C)Br>>CC=O.C[C@]1(Br)CNC[C@H]1S  418  63
C[C@@H](O)[C@@H](NS)C(=N)CO>>CC=O.N/C(=C\NS)CO  140  78
C=CON(C)CO>>C=NCO.CC=O  120  -102
C[C@@H](O)[C@H]([SiH3])N(C)C>>CC=O.CN(C)C[SiH3]  364  57